Easiest reactions found, calculated (gas phase, electronic energies; machine-learned potential, ±0.02 eV)

C/N=N\C#CC=S
- C=N/N=C/C1=CS1: energy change -0.08 eV   activation energy 1.69 eV
- C=NN=C=CC=S: energy change -0.96 eV   activation energy 1.90 eV  ([1,5] hydrogen shift)